Isomers, calculated energies in kcal/mol (gas phase, no zero-point energy; best shapes found; ±0.5 kcal/mol)

C=C(F)C(C)CC(C)=O < CCC(F)/C=C\C(C)=O < CC(=O)C[C@H]1CC[C@H]1F < C/C(O)=C/[C@H]1CC[C@H]1F
0, 1, 5, 16

BN(C)CC=O < CNC[BH2-]C#[O+] < C[NH+]1[BH2-]C(=O)C1 < C[NH+]1[BH2-]C(O)=C1 < C[NH+](C)[BH-]=C=O
0, 17, 19, 26, 33

O=CC=C(Cl)Cl < OC=C=C(Cl)Cl < C#CC(O)(Cl)Cl ≈ OC(Cl)C#CCl
0, 25, 29, 29

CCN(C)C(=N)CN < CCN(C)/C(N)=C/N < CC[NH+](C)/C([NH-])=C/N < CCN(C)/C([NH3+])=C/[NH-]
0, 7, 45, 46